Lowest calculated barriers found (electronic energies, gas phase; products apart; ±0.6 kcal/mol)

**CC(=O)ONC(C)S**

| product | barrier (kcal/mol) | reaction energy (kcal/mol) |
|---|---|---|
| CC(=O)O[NH2+]C(C)[S-] | 33.6 | +24.6 |
| C[C@H]1NO[C@@](C)(O)S1 | 42.4 | +6.2 |
| CC(=N)S.CC(=O)O | 45.4 | -27.7 |
| C/C=N\OC(C)=O.S | 50.4 | +12.9 |
| CC(=O)SC(C)NO | 53.1 | +5.5 |